[R]C(C)=[OH+]: computed barriers against R (gas phase, no zero-point energy; closed-shell steps only; lowest routes found; from a machine-learned potential, ±0.3 kcal/mol)

R = methyl: CC(C)=[OH+] → CC1C[OH+]1

| R | barrier relative to R = H (kcal/mol) | reaction energy (kcal/mol) |
|---|---|---|
| trifluoromethyl | -2.2 | 24.7 |
| H | 0.0 | 26.9 |
| cyano | 4.1 | 27.4 |
| methyl | 9.6 | 32.9 |
| ethynyl | 13.6 | 33.9 |
| fluoromethyl | 14.1 | 30.5 |
| chloro | 14.6 | 36.5 |
| fluoro | 14.7 | 40.0 |
| vinyl | 18.2 | 36.0 |
(R = H: 57.4 kcal/mol)